Easiest computed reactions found for C=C(C)CF, by partner (gas phase, no zero-point energy; relative to the pair in contact; products in contact; closed-shell steps only; ±0.5 kcal/mol)

- hydronium → C[C+](C)CF.O (barrier 4 kcal/mol, reaction energy -1 kcal/mol)
- hydroxide → O.[CH2-]/C(C)=C\F (barrier 7 kcal/mol, reaction energy +4 kcal/mol)
- methoxide → CO.[CH2-]/C(C)=C\F (barrier 9 kcal/mol, reaction energy +7 kcal/mol)
- acetylium → C=C(C)C/[O+]=C(/C)F (barrier 9 kcal/mol, reaction energy -9 kcal/mol)
- tert-butyl cation → C.C=C(CF)C[C+](C)C (barrier 71 kcal/mol, reaction energy +3 kcal/mol)